Calculated reactions (electronic energies, gas phase; reactants and products apart)

C/C=C/[N:3]=[CH:4]\C.FC1=C[CH2:1]N=[N:2]1>>C/C=C/[NH:3][CH:4](C)[n:2]1n[cH:1]cc1F
broken C1–H5; formed N2–C4, H5–N3
ΔE = -45.7 ± 0.8 kcal/mol   activation energy 8.5 ± 0.8 kcal/mol

C/C=N\[CH:4]=[CH:3]\C.FC1=C[CH2:1]N=[N:2]1>>C/C=N\[CH:4]([n:2]1n[cH:1]cc1F)[CH2:3]C
broken C1–H5; formed N2–C4, H5–C3
ΔE = -44.0 ± 0.8 kcal/mol   activation energy 19.1 ± 0.9 kcal/mol

C/C=N\[CH:4]=[CH:3]\C.FC1=[CH:1]C[N:2]=N1>>C/C=N\[C@H:4]1[C@H:1]2C[N:2](N=C2F)[C@@H:3]1C
formed C1–C4, N2–C3
ΔE = -24.6 ± 0.8 kcal/mol   activation energy 19.4 ± 0.9 kcal/mol

C/C=N\[CH:4]=C\[CH3:3].F[C:1]1=[CH:2]CN=N1>>C/C=N\[C@H:4](C=[CH2:3])[C@:1]1(F)N=NC[CH2:2]1
broken C3–H5; formed C1–C4, C2–H5
ΔE = -22.9 ± 0.8 kcal/mol   activation energy 36.5 ± 0.8 kcal/mol


C[C:2]1([CH2:3][OH:4])CC1=[CH2:1]>>C[C:2]1=C([CH3:1])C1.[CH2:3]=[O:4]
broken C2–C3, O4–H5; formed C1–H5
ΔE = 29.9 ± 0.3 kcal/mol   activation energy 53.2 ± 0.3 kcal/mol

C=[C:1]1C[C:2]1(C)[CH2:3][OH:4]>>C=[CH:1]C[CH:2](C)[CH:3]=[O:4]
broken C1–C2, C3–H5, O4–H6; formed C1–H6, C2–H5
ΔE = -25.4 ± 0.3 kcal/mol   activation energy 59.7 ± 0.3 kcal/mol

C=[C:1]1C[C:2]1(C)[CH2:3]O>>C=[CH:1]C/[C:2](C)=[CH:3]/O
broken C1–C2, C3–H4; formed C1–H4
ΔE = -18.5 ± 0.3 kcal/mol   activation energy 63.5 ± 0.3 kcal/mol

CC1(C[OH:3])C[C:2]1=[CH2:1]>>C[C@@]12C[C@:2]1([CH3:1])[O:3]C2
broken O3–H4; formed C1–H4, C2–O3
ΔE = 0.5 ± 0.3 kcal/mol   activation energy 72.0 ± 0.3 kcal/mol

C=[C:1]1C[C:2]1(C)[CH2:3][OH:4]>>C=[C:1](C[C:2](C)=[CH2:3])[OH:4]
broken C1–C2, C3–O4; formed C1–O4
ΔE = -23.6 ± 0.3 kcal/mol   activation energy 75.2 ± 0.3 kcal/mol